Computed reactions, easiest found (gas phase, electronic energies; relative to separate molecules; products apart, ions in contact)

product, barrier, reaction energy (kcal/mol)

Start: C=N[C@@H]1C(=S)[C@@H]2C[C@H]12
C=N/C=C\CC=C=S	25.1 ± 0.6	-6.8 ± 0.6
C1N=C2[C@H]3C[C@H]3[C@H]2S1	45.8 ± 0.6	-6.0 ± 0.6
S=C1CN=C[C@H]2C[C@@H]12	49.6 ± 2.1	-28.4 ± 0.6
C/N=C\C(=S)C1C=C1	56.7 ± 0.6	23.8 ± 0.6

Start: CC1=C=C(N)CCC1C
CC1=CC(=N)CCC1C	27.5 ± 0.6	-42.0 ± 0.6
CC1=C[C@@]2(N)CC[C@@H]1C2	87.1 ± 0.7	-35.3 ± 0.6

Start: C=C(O)CC(O)(O)[SiH](C)C
C=C(C)O.C[SiH](C)C(=O)O	30.5 ± 0.7	-0.5 ± 0.7
C=C(O)CC(=O)[SiH](C)C.O	41.0 ± 0.7	10.6 ± 0.7
C=C(O)CC(O)[Si](C)(C)O	46.2 ± 0.7	-35.8 ± 0.7
CC(=O)CC(O)(O)[SiH](C)C	64.8 ± 0.7	-10.5 ± 0.7
C=C(O)CC(O)=[Si](C)C.O	77.8 ± 0.7	41.6 ± 0.7

Start: C=C(N)C=C=N.CC(F)OC#N
CC(F)OC(=N)CC(=N)C=C=N	17.1 ± 0.8	-30.1 ± 0.8

Start: O/C=N/C1CS1.PCC(P)=S
O[C@@H](N[C@H]1CS1)S/C(P)=C\P	25.6 ± 0.8	-5.0 ± 0.8

Start: NC(S)=C=C=S.OC(S)C#CS
OC(S)C#C[S-].[NH2+]=C(S)C=C=S	-3.0 ± 0.8	-9.0 ± 0.8